Loss of propene, calculated (electronic energies, gas phase; products apart, ions in contact; closed-shell steps only; ±0.5 kcal/mol)

(barrier, reaction energy; kcal/mol)
CCBC(C)CCC>>C=CC.CCBCC  44  22
C=CC[N+](C)(C)CC>>C=CC.CC=[N+](C)C  47  10
C=CC[N+](C)(C)CC>>C=CC.C=[N+](C)CC  48  15
C=CC[C@@H](CC)[C@@H](C=C)OC>>C=CC.C=CC(/C=C\C)OC  61  24
CCCOC(C)F>>C=CC.CC(O)F  70  16
C/C=C/OC(CC)CC>>C=CC.CCC(=O)CC  98  2